Isomers, calculated energies in kJ/mol (gas phase, no zero-point energy; best shapes found; machine-learned potential)

isomer,energy
CC(C)=C1CC1C(=O)N=C=O,0
CC(C)(C(=O)N=C=O)C1=CC1,83 ± 3
CC1(C)C(=O)N(C=O)C12C=C2,112 ± 3
CC1(C)C(O)=NC(=O)C2=C1C2,121 ± 3

---

isomer,energy
C=C1C=C(O)C(=O)C1O,0
C=C1CC(=O)C(=O)C1O,31 ± 2
C=C(C)C1OC(=O)C1=O,43 ± 2
CC1(C=O)CC(=O)C1=O,53 ± 2
C=CCC(=O)C(=O)C=O,84 ± 2
C=C(C=O)CC(O)=C=O,120 ± 2
C=C1C[C@@]2(O)O[C@@H]1C2=O,122 ± 2
C=C1COC(=C=O)C1O,164 ± 2

---

isomer,energy
C=C1CC(C)=NC1(N)CCC,0
CCC[C@@]1(N)N=C(C)[C@H]2C[C@H]21,31 ± 3
C=C(CC(C)=N)C(=N)CCC,53 ± 3

---

isomer,energy
CC1=NC(N=C=O)C1,0
C=C/C(C)=N/N=C=O,62 ± 2
C=C1CC1/N=N/C=O,245 ± 2
C[C@@]12C[C@@H]1N2N=C=O,253 ± 2

---

isomer,energy
C=CCC(S)C(C)=O,0
CC1(C=S)CCCO1,15 ± 2
C=CCS/C=C(/C)O,26 ± 2
C=CCO/C(C)=C\S,90 ± 2
C=CC[SH+]/C=C(/C)[O-],152 ± 2

---

isomer,energy
C[C@@H]1CC(C#N)=N[C@@H](C)O1,0
C/C=C/C(C#N)=N\C(C)O,55 ± 3
C=CC/C(C#N)=N\C(C)O,82 ± 3
C[C@@H]1CC(=C=N)N2C[C@H]2O1,220 ± 3

---

isomer,energy
C[C@@](N)(F)[C@]12C[C@H]1C(=O)CO2,0
C[C@@](N)(F)[C@]12C[C@H]1C(O)=CO2,56 ± 3
C[C@@](N)(F)C1=C[C@H]1C(=O)CO,130 ± 3
C[C@@](N)(F)[C@]12CC1=C(O)CO2,203 ± 3

---

isomer,energy
CC1(C)[C@@H](N)CC[C@@]1(C)O,0
CC(=O)CCC(N)C(C)C,25 ± 3
C[C@@H]1[C@H](O)C[C@H](N)C1(C)C,34 ± 3
C=C(O)C(C)(C)C(N)CC,60 ± 3
CCC(C)(O)C(C)(C)C=N,69 ± 3
CC(C)C(C)(O)CCC=N,70 ± 3
C=C(C)C(C)(O)CC[CH-][NH3+],359 ± 3

---

isomer,energy
CC(=N)POC(C)(C)[SiH2]N,0
CC1(C)OPC(C)(NN)[SiH2]1,135 ± 3
C=C(C)[SiH2]C(C)(NN)PO,165 ± 3
C=C(NN)[SiH2]C(C)(C)OP,222 ± 3

---

isomer,energy
CN/C(=C/N=S)C(C)O,0
CN[C@@H](C#[N+][S-])[C@H](C)O,15 ± 3
CNC(=C=NS)C(C)O,56 ± 3